Lowest calculated barriers found (electronic energies, gas phase; reactants and products apart; closed-shell steps only; machine-learned potential)

C=CC(F)NO.O=C1OC1(S)Cl
- ON/C(F)=C\C[C@]1(O)O[C@]1(S)Cl: Ea = 36 ± 1 kcal/mol, ΔE = -20 ± 1 kcal/mol

CC(O)=C=CC(C)(C)NN
- CC1(C)C=[C-]C(C)(O)[NH2+]N1: Ea = 35 ± 1 kcal/mol, ΔE = 33 ± 1 kcal/mol
- CC(=O)/C=C\C(C)(C)NN: Ea = 50 ± 1 kcal/mol, ΔE = -23 ± 1 kcal/mol
- C#CC(C)=O.CC(C)NN: Ea = 90 ± 1 kcal/mol, ΔE = 18 ± 1 kcal/mol
- C.CC(C)(C=C=C=O)NN: Ea = 94 ± 1 kcal/mol, ΔE = 16 ± 1 kcal/mol

CCOCC(C)/C=C(/C)CC
- C.C=C(C)/C=C(/C)COCC: Ea = 84 ± 2 kcal/mol, ΔE = 20 ± 1 kcal/mol

BrC1=NOC2=C1S2
- O=C1N=C(Br)C1=S: Ea = 15 ± 2 kcal/mol, ΔE = -80 ± 1 kcal/mol

CC12CCCN1C(=O)O2
- CC1=NCCC1.O=C=O: Ea = 30 ± 1 kcal/mol, ΔE = -11 ± 1 kcal/mol
- CC(=O)CCCN=C=O: Ea = 46 ± 1 kcal/mol, ΔE = 4 ± 1 kcal/mol
- CC1(N=C=O)CCCO1: Ea = 89 ± 1 kcal/mol, ΔE = 2 ± 1 kcal/mol

CSCCC(C)N
- C=CCCSC.N: Ea = 74 ± 1 kcal/mol, ΔE = 17 ± 1 kcal/mol
- C=CC(C)N.CS: Ea = 75 ± 1 kcal/mol, ΔE = 23 ± 1 kcal/mol
- C/C=C\CSC.N: Ea = 75 ± 1 kcal/mol, ΔE = 16 ± 1 kcal/mol
- C=S.CCC(C)N: Ea = 76 ± 2 kcal/mol, ΔE = 25 ± 1 kcal/mol
- CNC(C)CCS: Ea = 78 ± 1 kcal/mol, ΔE = 6 ± 1 kcal/mol
- C.CSCCC=N: Ea = 86 ± 2 kcal/mol, ΔE = 16 ± 1 kcal/mol
- CC=N.CCSC: Ea = 103 ± 1 kcal/mol, ΔE = 18 ± 1 kcal/mol